Computed reactions and their energies (gas phase, electronic energies; relative to the pair in contact; products in contact; ±0.6 kcal/mol)

{"reactant": "C=C[O-].CC(=O)OCC(=O)F", "reactions_kcal_mol": [{"product": "C=CO.CC(=O)O/C=C(/[O-])F", "reaction_energy": 2.1, "type": "hydrogen transfer between molecules"}, {"product": "CC(=O)O/C=C(\\[O-])F.CC=O", "reaction_energy": -7.3, "type": "hydrogen transfer between molecules"}, {"product": "C=COCC(=O)F.CC(=O)[O-]", "reaction_energy": -9.6, "type": "substitution at carbon"}]}

* * *

{"reactant": "O=C(F)CCO.[F-]", "reactions_kcal_mol": [{"product": "F.[O-]/C(F)=C\\CO", "reaction_energy": 6.6, "type": "hydrogen transfer between molecules"}, {"product": "F.[O-]/C(F)=C/CO", "reaction_energy": 7.9, "type": "hydrogen transfer between molecules"}]}

* * *

{"reactant": "CC(C)CC(=O)F.[C-]#N", "reactions_kcal_mol": [{"product": "C#N.CC(C)/C=C(\\[O-])F", "reaction_energy": 10.0, "type": "hydrogen transfer between molecules"}, {"product": "CC(C)CC#N.[C-]#[O+].[F-]", "reaction_energy": 2.7, "type": "loss of fluoride"}, {"product": "CC(C)C[C-](F)OC#N", "reaction_energy": 52.0, "type": "addition"}, {"product": "C[C@H](C#N)C[C@](C)([O-])F", "reaction_energy": -1.8}]}